Isomers, calculated energies in kJ/mol (gas phase, no zero-point energy; best shapes found; machine-learned potential, ±3 kJ/mol)

| isomer | energy |
|---|---|
| C/C(C#N)=C\SC(C)C | 0 |
| C/C(C#N)=C/CC(C)S | 3 |
| C/C(C#N)=C\CC(C)S | 6 |
| CC(=C=N)[C@@H]1C[C@H](C)S1 | 107 |
| CC(=C=N)/C=C/C(C)S | 108 |
| C=CCC(S)C(C)=C=N | 133 |
| C[C@H]1C[C@@H]([C@]2(C)C=N2)S1 | 174 |

| isomer | energy |
|---|---|
| CCC=C=C1ON=C1Cl | 0 |
| CCC=C=C=C(Cl)N=O | 29 |
| O=NC(Cl)C#CC1CC1 | 53 |